Loss of hydrogen fluoride: 9 computed examples (gas phase, electronic energies; products apart; closed-shell steps only; machine-learned potential)

(barrier, reaction energy; kcal/mol)
N[C@H](F)[C@@H]1CC=C=NC1=O → F.N=CC1CC=C=NC1=O: 44.1 ± 0.7, 18.9 ± 0.7
OC1(F)COCO1 → F.[CH]OCC(=O)O: 56.3 ± 0.5, 63.6 ± 0.5
OC/C=C\CF → C1=CCOC1.F: 57.3 ± 0.4, 1.1 ± 0.4
C/C=C(\N)F → CC=C=N.F: 57.5 ± 0.4, 20.1 ± 0.3
NC/N=N\CCF → C=C/N=N\CN.F: 60.0 ± 0.5, 10.3 ± 0.5
N#C[C@H]1C=CC[C@@H]1F → F.N#CC1C=CC=C1: 62.3 ± 0.6, 11.2 ± 0.6
CCS/C(CCF)=N/C → C=C/C(=N\C)SCC.F: 63.6 ± 0.6, 12.2 ± 0.6
C/C=C(/F)C(C)O → CC=C=C(C)O.F: 77.2 ± 0.5, 22.3 ± 0.5
C/N=C(/OC)C(F)OC(=O)O → C=N/C(=C\OC(=O)O)OC.F: 83.9 ± 0.8, 22.5 ± 0.8